Calculated reaction energies (electronic energies, gas phase; reactants and products apart; machine-learned potential)

From C=CCC#N.Cl

| product | reaction energy (kcal/mol) | kind |
|---|---|---|
| C=CCC(=N)Cl | -3.6 ± 0.4 | addition |
| CC(Cl)CC#N | -20.9 ± 0.4 | addition |
| N#CCCCCl | -19.9 ± 0.4 | addition |
| N=C1CC1CCl | 19.8 ± 0.4 |  |


From C=CN.Cl

| product | reaction energy (kcal/mol) | kind |
|---|---|---|
| CC=N.Cl | -3.0 ± 0.3 |  |
| C=CCl.N | 2.4 ± 0.3 |  |
| NCCCl | -14.5 ± 0.3 | addition |
| N/C=C\Cl.[H][H] | 16.3 ± 0.3 |  |


From C=Cc1ccccc1.Cl

| product | reaction energy (kcal/mol) | kind |
|---|---|---|
| C/C=C1/C=CC=CC1Cl | 11.3 ± 0.6 | addition |
| CC(Cl)c1ccccc1 | -17.9 ± 0.6 | addition |
| ClC/C=C1/C=CC=CC1 | 13.7 ± 0.6 | addition |
| ClCCc1ccccc1 | -17.1 ± 0.6 | addition |
| C=CC1=CC(Cl)CC=C1 | 14.1 ± 0.6 | addition |
| C=CC1(Cl)C=CC=CC1 | 18.8 ± 0.6 | addition |
| C=C[C@@H]1C=CC=C[C@H]1Cl | 19.2 ± 0.6 | addition |


From C=CNC(C)=O.Cl

| product | reaction energy (kcal/mol) | kind |
|---|---|---|
| C=CNC(C)(O)Cl | 6.7 ± 0.5 | addition |
| C/C=N\C(C)=O.Cl | 6.7 ± 0.5 |  |
| CC(=O)NC(C)Cl | -18.8 ± 0.5 | addition |
| CC(=O)NCCCl | -16.7 ± 0.5 | addition |